Loss of chloromethane: 8 computed examples (gas phase, electronic energies; products apart; closed-shell steps only; ±0.5 kcal/mol)

reaction energy in kcal/mol
CC(N)(CCl)/N=C(/N)O | C/C(N)=N\C(N)=O.CCl | 2.8
NC(N)(N)CCl | CCl.N=C(N)N | 7.8
CC[Si@]1(C)N(C)[C@]1(C)Cl | CC[Si]1(C)N=C1C.CCl | 17.4
COC(Cl)C(=O)Cl | CCl.O=CC(=O)Cl | 8.3
SC1(CCl)C=CC1 | CCl.S=C1C=CC1 | 18.2
C#C[C@]1([C@](C)(O)CCl)CN1 | C#CC1(C(C)=O)CN1.CCl | 12.7
CC(C)(C)SCCl | CC1(C)CS1.CCl | 17.4
CCC(Cl)Br | C=CBr.CCl | 26.1